Calculated relative energies of isomers, kcal/mol (gas phase, electronic energies; best shapes found; machine-learned potential, ±0.7 kcal/mol)

| isomer | energy |
|---|---|
| C=N/N=P/OC=S | 0 |
| O=CSCN=[N+]=[P-] | 2 |
| C1N=NP2OC2S1 | 5 |

| isomer | energy |
|---|---|
| C/C=N/CC#N | 0 |
| C=CNCC#N | 7 |
| C=C=NCC=N | 28 |
| N=CCC1=NC1 | 37 |

| isomer | energy |
|---|---|
| CSC1(C)C(=N)O[SiH2]/C1=C/S | 0 |
| CS[C@@H](C)[C@]1([SiH2]OC#N)CS1 | 12 |
| CS/C(C)=C(/CS)[SiH2]OC#N | 12 |
| C[C-]1C([SiH2]OC#N)CS[S+]1C | 44 |
| CSC(C)(N=C=O)C(=[SiH2])CS | 53 |

| isomer | energy |
|---|---|
| C[C@@H]1CC=N[C@H]1C(=O)[C@@H](C)F | 0 |
| C/C(F)=C(\O)[C@@H]1N=CC[C@H]1C | 8 |
| C/C(F)=C1\O[C@@H]2C[C@@H](C)[C@H]1N2 | 9 |
| [C-]#[N+][C@@H](C(=O)[C@@H](C)F)C(C)C | 18 |

| isomer | energy |
|---|---|
| CCC1=NC(C)CN=C1F | 0 |
| C/C=C1\NC(C)CN=C1F | 1 |
| CCC1NC(C)=CN=C1F | 1 |
| CCC1=C(F)N=CC(C)N1 | 10 |
| CC1CN=C(F)C2(CC2)N1 | 13 |
| CCC1=[NH+][C-](C)C=NC1F | 17 |
| C/C=C/N=C(/F)C(=N)CC | 17 |
| CC[C@@H]1N[C@H]2C[C@H]2N=C1F | 20 |

| isomer | energy |
|---|---|
| CN1CC(C#N)CSC1=O | 0 |
| C=C(C#N)CN(C)C(O)=S | 15 |
| CN1CC(C#N)(CS)C1=O | 17 |
| CNCC1(C#N)CSC1=O | 21 |
| CN1CC(=C=N)CSC1=O | 25 |
| CN1C[C@@]2(C#N)CS[C@@]12O | 38 |